Ring closure (ring of 5), calculated (electronic energies, gas phase)

barrier in kcal/mol
CC(=C=O)C(C)NN>>CC1=C([O-])[NH2+]NC1C  5 ± 1
CC1(N=S)CCC=CC1=S>>C[C@]12CC[C@H](C=C1[S-])[N+]2=S  23 ± 2
C/C=N/SN=C1CCC1>>CC1N=S=NC12CCC2  41 ± 1
NC#COC#CCl>>NC1=[C-][O+]=C=C1Cl  42 ± 1